Calculated reactions, lowest barriers found (electronic energies, gas phase; reactants and products apart; closed-shell steps only; machine-learned potential)

reaction, barrier, reaction energy (kJ/mol)
C[C@@H]1C[C@H](C)[C@H]1CCO >> C=O.C[C@H]1[C@H](C)C[C@@H]1C  388 ± 2  75 ± 2
C#N.C1O[C@@H]1[C@H]1CO1 >> N#C[C@@H](CO)[C@H]1CO1  215 ± 2  -167 ± 2
C#N.C1O[C@@H]1[C@H]1CO1 >> N#CC[C@@H](O)[C@@H]1CO1  249 ± 2  -189 ± 2
C#N.C1O[C@@H]1[C@H]1CO1 >> C1=NC[C@@H]([C@H]2CO2)O1  255 ± 2  -164 ± 2
C#N.C1O[C@@H]1[C@H]1CO1 >> N=C[C@@H]1O[C@H]1[C@@H]1CO1  397 ± 2  -47 ± 2
C[C@@H]1[C@H]2C[C@H]2S[C@H]1C >> C=C1C[C@@H](C)[C@H](C)S1  282 ± 9  -50 ± 2
FC1=C/C(=N/S)CCC1 >> FC1=C/C(=[NH+]/[S-])CCC1  195 ± 3  10 ± 3
FC1=C/C(=N/S)CCC1 >> FC1=CCCC(NS)=C1  337 ± 3  38 ± 3
FC1=C/C(=N/S)CCC1 >> C=C.C=C(F)C=C=NS  345 ± 3  262 ± 3
FC1=C/C(=N/S)CCC1 >> F.S/N=C1/C=C=CCC1  390 ± 3  237 ± 3
C#[N+][O-].FC(F)(F)OC1CO1 >> FC(F)(F)OC1CON=CO1  206 ± 3  -218 ± 3
C#[N+][O-].FC(F)(F)OC1CO1 >> C#N.[O-][O+](C1CO1)C(F)(F)F  306 ± 3  274 ± 3
C=NC1=C=NCC1O >> C=N[C@@]1(C#N)C[C@@H]1O  94 ± 9  -219 ± 9
C=NC1=C=NCC1O >> C=NC#CNCC=O  169 ± 9  -94 ± 9
C=NC1=C=NCC1O >> C=N[C@@]12C=NC[C@@H]1O2  231 ± 9  -186 ± 9
NCCC(C=O)OCO >> OCO[C@@H]1CCN[C@H]1O  125 ± 3  -31 ± 3
NCCC(C=O)OCO >> C=O.NCCC(O)C=O  210 ± 3  61 ± 3
NCCC(C=O)OCO >> NCC/C=C/O.O=CO  246 ± 3  -10 ± 3
NCCC(C=O)OCO >> NC/C=C/C=O.OCO  308 ± 3  48 ± 3
NCCC(C=O)OCO >> NCC/C(=C\O)OCO  323 ± 3  52 ± 3
NCCC(C=O)OCO >> O=CNCCCOCO  335 ± 3  -55 ± 3
c1ccncc1.c1coc(C2CO2)c1 >> C1=C[C@@H]2[C@H]3C=C[C@H](N=C3)[C@]2([C@H]2CO2)O1  160 ± 4  41 ± 4
c1ccncc1.c1coc(C2CO2)c1 >> C1=CC(C2(c3ccco3)CO2)C=CN1  329 ± 4  13 ± 4